Easiest reactions found, calculated (gas phase, electronic energies; reactants and products apart; closed-shell steps only)

Reactant: C=CC(C=O)c1ccc(C(F)(F)F)cc1
Product: O=CC1(c2ccc(C(F)(F)F)cc2)CC1
Barrier: 250 ± 4 kJ/mol
Reaction energy: 1 ± 4 kJ/mol

Reactant: C=C/C=C\C(C=O)C(C)(C)C
Product: C=C(C)C.C=CC/C=C\C=O
Barrier: 262 ± 2 kJ/mol
Reaction energy: 104 ± 2 kJ/mol

Reactant: COCOCC(F)(F)F.O
Product: CO.OCOCC(F)(F)F
Barrier: 288 ± 3 kJ/mol
Reaction energy: 19 ± 3 kJ/mol

Reactant: COCOCC(F)(F)F.O
Product: COCOCC(O)(F)F.F
Barrier: 320 ± 3 kJ/mol
Reaction energy: 2 ± 3 kJ/mol

Reactant: C=[N+](C)[O-].COCOCC(=O)O
Product: COC(CN(C)O)OCC(=O)O
Barrier: 222 ± 4 kJ/mol
Reaction energy: -91 ± 4 kJ/mol